Retro-[2+2] cycloaddition: 6 computed examples (gas phase, no zero-point energy; closed-shell steps only; machine-learned potential)

barrier in eV
- N=C1OC(CN)C1=C=O → N=C=O.NCC=C=C=O: 1.66 ± 0.03
- C[C@@H]1C[C@](P)(CO)O1 → C=C(P)CO.CC=O: 2.32 ± 0.02
- BC1=NC(C)(C)N1O → BC#N.CC(C)=NO: 2.41 ± 0.02
- O=C(Br)C1(Cl)CCO1 → C=C.O=C(Cl)C(=O)Br: 2.49 ± 0.02
- CPC1CCN1C → C/N=C/PC.C=C: 2.59 ± 0.09
- OC1=CCC12CCO2 → C=C.O=C1CC=C1O: 2.65 ± 0.01